Computed reactions, easiest found (electronic energies, gas phase; products apart, ions in contact; closed-shell steps only)

**C=C(C)SC(C)(CC)CC**
- C=C(CC)CC.CC(C)=S: energy change +0.74 ± 0.03 eV   activation energy 1.97 ± 0.03 eV
- C/C=C(/C)CC.CC(C)=S: energy change +0.68 ± 0.03 eV   activation energy 2.07 ± 0.03 eV
- C=C(C)S.C=C(CC)CC: energy change +0.93 ± 0.03 eV   activation energy 2.57 ± 0.03 eV
- CCC(C)(CC)CC(C)=S: energy change -0.12 ± 0.03 eV   activation energy 2.84 ± 0.09 eV  ([1,3] shift of a group)
- C#CC.CCC(C)(S)CC: energy change +1.47 ± 0.03 eV   activation energy 3.75 ± 0.03 eV
- C=C=C.CCC(C)(S)CC: energy change +1.53 ± 0.03 eV   activation energy 3.80 ± 0.03 eV
- CCC1(C)CCC(C)(C)S1: energy change -0.97 ± 0.03 eV   activation energy 4.03 ± 0.03 eV


**C=C=C[N+](=O)OCO**
- C=C1C=[N+]([O-])OC[OH+]1: energy change +0.34 ± 0.02 eV   activation energy 0.91 ± 0.02 eV  (ring closure (ring of 6))
- C#CCOCO.N#[O+]: energy change +0.15 ± 0.02 eV   activation energy 1.95 ± 0.03 eV
- C=C=COCO.N#[O+]: energy change +0.18 ± 0.03 eV   activation energy 2.04 ± 0.02 eV
- C=C=CO/N=[O+]\CO: energy change +0.81 ± 0.02 eV   activation energy 2.08 ± 0.02 eV  ([1,2] shift of a group)
- C#CC=[N+]=O.OCO: energy change +1.02 ± 0.03 eV   activation energy 2.08 ± 0.02 eV
- C=C=CN=[OH+].O=CO: energy change -0.90 ± 0.02 eV   activation energy 2.45 ± 0.02 eV  (loss of formic acid)


**NC[C@@H]1CCO[C@@](O)(Br)C1=O**
- NCC(CCO)C(=O)C(=O)Br: energy change +0.35 ± 0.03 eV   activation energy 2.25 ± 0.03 eV


**CCC1(C)CN=C(C)O1**
- CCC1(C)CN1C(C)=O: energy change +0.81 ± 0.03 eV   activation energy 2.59 ± 0.03 eV  ([1,3] shift of a group)
- C=C(CC)C/N=C(/C)O: energy change +0.77 ± 0.03 eV   activation energy 2.93 ± 0.03 eV
- C/C=C(\C)CNC(C)=O: energy change +0.11 ± 0.03 eV   activation energy 3.14 ± 0.03 eV
- C=C(CC)CNC(C)=O: energy change +0.17 ± 0.03 eV   activation energy 3.17 ± 0.03 eV
- CC/C(C)=C\NC(C)=O: energy change +0.01 ± 0.03 eV   activation energy 3.47 ± 0.03 eV
- C=C=NCC(C)(O)CC: energy change +1.48 ± 0.03 eV   activation energy 3.53 ± 0.03 eV